Calculated start, saddle point and product (electronic energies, gas phase; ±3 kJ/mol)

CCC1CO/C(=N/O)N1N → CCC1=N/C(=N\O)OC1.N (loss of ammonia)

Start (Å)
C 1.79 -0.52 -2.22
C 1.24 -0.70 -0.81
C -0.09 0.01 -0.61
C 0.02 1.53 -0.53
O -0.01 1.83 0.87
C -0.65 0.82 1.50
N -1.09 1.02 2.68
O -1.55 -0.20 3.25
N -0.67 -0.31 0.70
N -1.79 -1.17 0.69
H 1.93 0.54 -2.46
H 2.75 -1.01 -2.33
H 1.10 -0.93 -2.96
H 1.09 -1.76 -0.60
H 1.95 -0.33 -0.07
H -0.80 -0.30 -1.37
H 0.95 1.92 -0.93
H -0.82 2.03 -1.01
H -1.72 0.08 4.15
H -1.74 -1.74 1.52
H -2.63 -0.61 0.80

Saddle point (Å), 292 kJ/mol above the start
C 1.78 -0.55 -2.27
C 1.39 -0.65 -0.80
C 0.04 0.00 -0.55
C 0.14 1.52 -0.49
O 0.03 1.88 0.93
C -0.61 0.88 1.53
N -1.26 1.08 2.62
O -1.76 -0.17 3.10
N -0.45 -0.33 0.82
N -1.75 -0.95 0.55
H 1.84 0.50 -2.59
H 2.76 -1.00 -2.45
H 1.04 -1.04 -2.89
H 1.33 -1.70 -0.52
H 2.18 -0.20 -0.18
H -1.53 -0.83 -0.55
H 1.10 1.90 -0.83
H -0.66 2.06 -1.00
H -2.11 0.09 3.95
H -1.75 -1.90 0.91
H -2.53 -0.43 0.96

Product (Å), -87 kJ/mol from the start
C 1.16 -0.72 -2.24
C 1.72 -0.71 -0.82
C 0.88 0.10 0.10
C 0.39 1.49 -0.21
O -0.32 1.84 0.97
C -0.30 0.74 1.78
N -0.97 0.77 2.86
O -0.84 -0.44 3.56
N 0.47 -0.31 1.25
N -2.32 -0.36 -0.39
H 1.19 0.28 -2.68
H 1.76 -1.38 -2.87
H 0.13 -1.06 -2.26
H 1.78 -1.72 -0.41
H 2.73 -0.29 -0.82
H -3.10 -0.74 -0.92
H 1.21 2.20 -0.37
H -0.28 1.49 -1.06
H -1.35 -0.25 4.35
H -2.00 -1.10 0.23
H -2.70 0.36 0.21

Bond lengths, start to saddle to product (Å; atoms in order): C3–H16 1.09, 1.78, 4.19; N9–N10 1.41, 1.46, 3.23; N10–H16 2.45, 1.13, 1.01